Computed reactions, easiest found (gas phase, electronic energies; relative to separate molecules; products apart, ions in contact; closed-shell steps only)

C=CN/C(N)=C(/C)C(C)SC
1. C=C/N=C(N)/C(C)=C/C.CS; barrier 22.8 ± 0.8 kcal/mol; ΔE 12.6 ± 0.8 kcal/mol
2. C=C/N=C(\N)[C@@H](C)[C@@H](C)SC; barrier 54.5 ± 0.8 kcal/mol; ΔE -8.0 ± 0.8 kcal/mol
3. C=C[N-]/C([NH3+])=C(/C)C(C)SC; barrier 55.6 ± 0.8 kcal/mol; ΔE 42.5 ± 0.8 kcal/mol
4. C=C/N=C(\N)[C@@H](C)[C@H](C)SC; barrier 59.4 ± 0.8 kcal/mol; ΔE -8.0 ± 0.8 kcal/mol
5. C/C=N/C(N)=C(/C)C(C)SC; barrier 64.0 ± 0.8 kcal/mol; ΔE -3.8 ± 0.8 kcal/mol

CC#CC[NH2+]C(C)=O
1. CC#CC/[NH+]=C(\C)O; barrier 42.1 ± 0.6 kcal/mol; ΔE -8.8 ± 0.6 kcal/mol
2. C=C=C1C[NH2+]C1(C)O; barrier 48.6 ± 0.6 kcal/mol; ΔE 6.2 ± 0.6 kcal/mol
3. C=C1[NH2+]C/C(=C\C)O1; barrier 69.5 ± 2.1 kcal/mol; ΔE -5.3 ± 0.6 kcal/mol
4. C=C(O)[NH2+]CC#CC; barrier 78.9 ± 0.6 kcal/mol; ΔE 10.1 ± 0.6 kcal/mol

C[Si](C)(C)/C=N\C(=O)CC1CCC1
1. C=C1CCC1.C[Si](C)(C)CN=C=O; barrier 49.5 ± 0.9 kcal/mol; ΔE 14.0 ± 0.9 kcal/mol

CC(=O)C(N)=C=CBr
1. Br.C#CC(=N)C(C)=O; barrier 33.1 ± 0.6 kcal/mol; ΔE 22.6 ± 0.6 kcal/mol
2. CC1(O)C(=N)/C1=C/Br; barrier 48.6 ± 0.6 kcal/mol; ΔE 33.9 ± 0.6 kcal/mol
3. C/C(O)=C(\N)C#CBr; barrier 53.1 ± 0.7 kcal/mol; ΔE 18.5 ± 0.6 kcal/mol
4. CC(=O)C(=N)/C=C\Br; barrier 55.6 ± 0.6 kcal/mol; ΔE -7.8 ± 0.6 kcal/mol
5. C=C=O.NC#CCBr; barrier 72.7 ± 0.6 kcal/mol; ΔE 36.2 ± 0.6 kcal/mol
6. C=C(O)C(N)=C=CBr; barrier 73.3 ± 0.6 kcal/mol; ΔE 13.9 ± 0.6 kcal/mol

CBC.NCc1ccccc1
1. CB(C)C1C=C(CN)C=CC1; barrier 22.4 ± 0.8 kcal/mol; ΔE 2.2 ± 0.8 kcal/mol
2. CB(C)C1C=CCC=C1CN; barrier 40.4 ± 0.8 kcal/mol; ΔE 0.2 ± 0.8 kcal/mol
3. CB(C)C1C=CCC(CN)=C1; barrier 42.2 ± 0.8 kcal/mol; ΔE 0.4 ± 0.8 kcal/mol
4. CB[C@@H]1C=C(CN)C=C[C@@H]1C; barrier 47.5 ± 0.8 kcal/mol; ΔE 11.1 ± 0.8 kcal/mol

C[C@@H](Br)/[O+]=C1\C=CC=C[C@H]1CO
1. Br.C/C=[O+]/c1ccccc1.C=O; barrier 15.3 ± 0.9 kcal/mol; ΔE 13.2 ± 0.9 kcal/mol
2. C[C@@H](Br)O[C@]1(O)C=C[CH+][C@H]2C[C@H]21; barrier 49.7 ± 0.8 kcal/mol; ΔE 26.0 ± 0.8 kcal/mol

CN(O)SS.F[C@@H]1C[C@H]1[SiH3]
1. CN(S)O[SiH2][C@@H]1C[C@H]1F.S; barrier 29.8 ± 0.7 kcal/mol; ΔE -23.9 ± 0.7 kcal/mol

N#CCCC(=O)/N=C\C(F)F
1. N#CCC/C(O)=N/C=C(F)F; barrier 42.8 ± 0.8 kcal/mol; ΔE 8.1 ± 0.8 kcal/mol

C=C(C)c1ccccc1.F
1. CC(C)(F)c1ccccc1; barrier 41.7 ± 0.7 kcal/mol; ΔE -15.6 ± 0.7 kcal/mol
2. CC(CF)c1ccccc1; barrier 51.8 ± 0.7 kcal/mol; ΔE -9.8 ± 0.7 kcal/mol
3. C=C(C)C1(F)C=CC=CC1; barrier 59.6 ± 0.8 kcal/mol; ΔE 22.3 ± 0.7 kcal/mol
4. C=C(C)C1=CC=CC(F)C1; barrier 60.1 ± 0.7 kcal/mol; ΔE 17.9 ± 0.7 kcal/mol
5. C=C(C)C1=CC(F)CC=C1; barrier 61.3 ± 0.7 kcal/mol; ΔE 19.6 ± 0.7 kcal/mol
6. C=C(C)C1=CCC(F)C=C1; barrier 62.3 ± 0.8 kcal/mol; ΔE 19.7 ± 0.7 kcal/mol
7. C/C(CF)=C1\C=CC=CC1; barrier 63.8 ± 0.8 kcal/mol; ΔE 22.4 ± 0.7 kcal/mol
8. C=C(C)[C@@H]1C=CC=C[C@H]1F; barrier 65.5 ± 0.7 kcal/mol; ΔE 24.3 ± 0.7 kcal/mol
9. C=C(C)[C@H]1C=C[C@H](F)C=C1; barrier 72.5 ± 0.8 kcal/mol; ΔE 24.3 ± 0.8 kcal/mol
10. C/C(CF)=C1/C=CC=CC1; barrier 76.8 ± 0.8 kcal/mol; ΔE 21.4 ± 0.7 kcal/mol

C=[N+](C)[O-].c1ccc(C2CC2)cc1
1. CN1C[C@@H]2C=CC=C(C3CC3)[C@@H]2O1; barrier 24.9 ± 0.9 kcal/mol; ΔE 1.5 ± 0.9 kcal/mol
2. CN(O)Cc1ccccc1C1CC1; barrier 34.2 ± 0.9 kcal/mol; ΔE -21.0 ± 0.9 kcal/mol
3. CN(O)Cc1cccc(C2CC2)c1; barrier 35.9 ± 0.9 kcal/mol; ΔE -21.9 ± 0.9 kcal/mol
4. CN(O)CC1(c2ccccc2)CC1; barrier 42.0 ± 0.9 kcal/mol; ΔE -21.3 ± 0.9 kcal/mol

O=C(O)Cc1ccc(CCl)cc1
1. Cc1ccc(CCl)cc1.O=C=O; barrier 74.5 ± 0.8 kcal/mol; ΔE -6.3 ± 0.8 kcal/mol

COC(=O)CC(=O)/N=C/C(F)(F)F
1. C=C(OC)OC(N=C=O)C(F)(F)F; barrier 33.8 ± 0.9 kcal/mol; ΔE 19.9 ± 0.9 kcal/mol
2. COC(=O)/C=C(O)\N=C\C(F)(F)F; barrier 60.2 ± 0.9 kcal/mol; ΔE 10.5 ± 0.9 kcal/mol
3. CO/C(O)=C/C(=O)/N=C/C(F)(F)F; barrier 63.9 ± 0.9 kcal/mol; ΔE 7.6 ± 0.9 kcal/mol
4. COC1(O)CC(=O)N=C1C(F)(F)F; barrier 71.6 ± 0.9 kcal/mol; ΔE 8.9 ± 0.9 kcal/mol